Ring closure (ring of 4), calculated barrier and reaction energy (electronic energies, gas phase; closed-shell steps only; from a machine-learned potential)

(barrier, reaction energy; kJ/mol)
- C=C=C(BC)C(=C)CC → C=C1CC(CC)=C1BC: 140 ± 3, -20 ± 3
- C=C(NNC)C(O)=C=C=N → CNNC1=C(O)C(=C=N)C1: 171 ± 3, 12 ± 3
- C=C(O)C(C)=C1CC1 → CC1=C(O)CC12CC2: 186 ± 1, 7 ± 1
- C=CC(=C)C(Cl)CCC → CCCC(Cl)C1=CCC1: 200 ± 3, 33 ± 3
- CC(=C=NN)C#CO → CC1=C=C(O)/C1=N\N: 204 ± 3, 66 ± 2
- C=C(OCO)C(=O)OCC → CCOC1=C(OCO)CO1: 301 ± 2, 191 ± 2